Easiest reactions found, calculated (gas phase, no zero-point energy; products apart; closed-shell steps only; ±1.2 kJ/mol)

Reactant: C1COCCOC1
Product: C=CCOCCO
Reaction energy: 35 kJ/mol
Barrier: 294 kJ/mol

Reactant: C1COCCOC1
Product: C=COCCCO
Reaction energy: 23 kJ/mol
Barrier: 317 kJ/mol

Reactant: C1COCCOC1
Product: C1COCO1.C=C
Reaction energy: 93 kJ/mol
Barrier: 396 kJ/mol

Reactant: C1COCCOC1
Product: CC1OCCCO1
Reaction energy: -61 kJ/mol
Barrier: 409 kJ/mol

Reactant: C1COCCOC1
Product: OCCOC1CC1
Reaction energy: 58 kJ/mol
Barrier: 429 kJ/mol